Substitution at oxygen, calculated (gas phase, no zero-point energy; reactants and products apart; closed-shell steps only; machine-learned potential)

barrier, reaction energy in kcal/mol
C#[N+][O-].N=CS → C#N.N=C[SH]=O: 51.8 ± 0.4, -24.1 ± 0.4
C#[N+][O-].CP(C)C=N → C#N.CP(C)(=O)C=N: 37.4 ± 0.6, -83.1 ± 0.6
N=C[N+](=O)[O-].S → N=CN=O.O=[SH2]: 71.2 ± 0.4, 29.6 ± 2.0
C#[N+][O-].N=CC1CO1 → C#N.[O-]/[NH+]=C/C1CO1: 55.9 ± 0.6, -13.1 ± 0.6
C#[N+][O-].COC=N → C#N.C[O+]([O-])C=N: 69.4 ± 0.5, 61.7 ± 0.5
C#[N+][O-].N=CC(F)(F)F → C#N.[O-]/[NH+]=C\C(F)(F)F: 58.8 ± 0.6, -11.0 ± 0.6
C=[N+](C)[O-].CP(C)C=N → C=NC.CP(C)(=O)C=N: 36.4 ± 0.7, -64.0 ± 0.7
N=CS.O=[N+]([O-])O → N=C[SH]=O.O=NO: 59.8 ± 0.5, 0.1 ± 0.5
C=[N+](C)[O-].N=CC(N)=O → C=NC.NC(=O)/C=[NH+]/[O-]: 65.4 ± 0.6, 2.9 ± 0.6